Computed activation energies (electronic energies, gas phase; relative to separate molecules; closed-shell steps only; from a machine-learned potential)

Start: O=C1C2=C(C2)C1S

| product | barrier (kcal/mol) | kind |
|---|---|---|
| O=C=C1C/C1=C\S | 16.0 ± 0.5 | ring opening |
| O=C1[C@@]23C[C@@]12[C@H]3S | 19.7 ± 0.7 |  |

Start: CC1=C(C#CBr)CS1

| product | barrier (kcal/mol) | kind |
|---|---|---|
| C=C(C#CBr)C(C)=S | 29.9 ± 0.6 | ring opening |

Start: CC/N=C1\NS1.O=CC1SC1=O

| product | barrier (kcal/mol) | kind |
|---|---|---|
| CC/N=C1/SN1[C@H](O)[C@H]1SC1=O | 32.6 ± 0.8 | addition |
| CCN(C1=NS1)[C@]1(O)S[C@H]1C=O | 33.2 ± 0.8 | addition |

Start: CC[C@H](NO)[C@H](C)Cl

| product | barrier (kcal/mol) | kind |
|---|---|---|
| C=CC(CC)NO.Cl | 55.3 ± 0.6 | loss of hydrogen chloride |
| C/C=C(\CC)NO.Cl | 58.2 ± 0.6 | loss of hydrogen chloride |
| CCC(=N)C(C)Cl.O | 63.9 ± 0.6 | loss of water |

Start: C#Cc1nson(N=O)s1.O=C1C2CCN12

| product | barrier (kcal/mol) | kind |
|---|---|---|
| C=C=c1sn(N=O)os/[n+]1=C1\CCN=C1[O-] | 60.5 ± 2.3 |  |
| O=NN1OSNC(=C=C[C@H]2C[C@H]3C(=O)N23)S1 | 67.6 ± 1.1 | addition |
| O=NN1OSNC(=C=C[C@H]2CN3C(=O)[C@@H]23)S1 | 69.9 ± 1.1 | addition |

Start: C[C@]12C[C@H]1O[C@@H]2N

| product | barrier (kcal/mol) | kind |
|---|---|---|
| C/C(=C\N)CC=O | 29.0 ± 0.5 |  |

Start: C#C/C=C(/C)F.CC1=C(F)P1O

| product | barrier (kcal/mol) | kind |
|---|---|---|
| CC(F)=C=C=C[C@]1(C)[C@@H](F)P1O | 35.7 ± 0.8 | addition |
| C=C(/C=C(/C)F)C1(F)C(=C)P1O | 39.1 ± 0.8 | addition |

Start: C#C/C(Cl)=C(/N)CC

| product | barrier (kcal/mol) | kind |
|---|---|---|
| C=C=C(Cl)/C(N)=C/C | 48.4 ± 0.6 | [1,5] hydrogen shift |
| C=C=C(Cl)C1(N)CC1 | 61.8 ± 2.1 |  |
| CCC(N)=C=C=CCl | 67.1 ± 0.6 | [1,3] shift of a group |
| C#C[C@@]1(Cl)[C@@H](C)[C@H]1N | 79.9 ± 2.1 |  |